Easiest reactions found, calculated (gas phase, electronic energies; products apart; closed-shell steps only; from a machine-learned potential, ±3 kJ/mol)

Reactions of CSN(C)OCP1CC1C

| product | reaction energy (kJ/mol) | barrier (kJ/mol) | kind |
|---|---|---|---|
| CSP1CON(C)CC1C | -158 | 265 |  |

---

Reactions of CC[C@](Cl)(Br)[C@H](C)C=O

| product | reaction energy (kJ/mol) | barrier (kJ/mol) | kind |
|---|---|---|---|
| Br.C/C=C(/Cl)C(C)C=O | 74 | 198 | loss of hydrogen bromide |
| Br.CC/C(Cl)=C(\C)C=O | 57 | 198 | loss of hydrogen bromide |
| C[C@H](Br)[C@H](Cl)[C@H](C)C=O | -9 | 279 |  |
| CCC(Cl)(Br)/C(C)=C/O | 26 | 294 | [1,3] hydrogen shift |

---

Reactions of CCC(O)O[Si](C)(C)C

| product | reaction energy (kJ/mol) | barrier (kJ/mol) | kind |
|---|---|---|---|
| CCC=O.C[Si](C)(C)O | 45 | 190 |  |
| CCC(=O)O.C[SiH](C)C | 120 | 290 |  |
| CCC(=O)O[Si](C)(C)C.[H][H] | 31 | 341 | loss of hydrogen |
| CC.C[Si](C)(C)OC=O | 4 | 364 | loss of ethane |
| C.C=[Si](C)OC(O)CC | 230 | 382 | loss of methane |

---

Reactions of C=C(C)ONC#COC(=C)F

| product | reaction energy (kJ/mol) | barrier (kJ/mol) | kind |
|---|---|---|---|
| C=C(F)OC(=C=N)CC(C)=O | -310 | 47 | [3,3] sigmatropic shift |
| C#CF.C=C(C)ONC=C=O | 69 | 236 |  |